[R]CC(=O)CO ([1,3] hydrogen shift): computed barriers for 23 substituents R (electronic energies, gas phase; closed-shell steps only; lowest routes found; machine-learned potential)

R = dihydroxyboryl: O=C(CO)CB(O)O → OC/C(O)=C/B(O)O

barrier, reaction energy (kcal/mol)
methylsulfinyl: 67.6 ± 0.6, 7.6 ± 0.6
cyclopropyl: 73.8 ± 0.3, 10.1 ± 0.3
cyclobutyl: 75.0 ± 0.4, 12.8 ± 0.4
trimethylsilyl: 65.3 ± 0.6, 12.9 ± 0.6
chloromethyl: 70.4 ± 0.5, 10.6 ± 0.5
oxiranyl: 70.6 ± 0.3, 7.4 ± 0.3
acetoxy: 76.0 ± 0.4, 10.8 ± 0.4
H: 70.8 ± 0.2, 13.1 ± 0.2
difluoromethyl: 74.1 ± 0.6, 10.6 ± 0.6
fluoromethyl: 69.4 ± 0.5, 11.1 ± 0.5
methylsulfonyl: 67.2 ± 0.7, 5.4 ± 0.6
tert-butyl: 74.5 ± 0.4, 12.6 ± 0.4
vinyl: 72.2 ± 0.3, 8.0 ± 0.3
dimethylphosphino: 69.5 ± 0.6, 9.3 ± 0.6
ethyl: 76.0 ± 0.3, 11.6 ± 0.3
methylthio: 71.5 ± 0.5, 8.2 ± 0.5
4-pyridyl: 68.9 ± 0.8, 7.4 ± 0.8
silyl: 63.6 ± 0.4, 11.0 ± 0.4
dihydroxyboryl: 66.4 ± 0.6, 8.4 ± 0.6
hydroxymethyl: 71.7 ± 0.3, 12.1 ± 0.3
trifluoromethyl: 72.2 ± 0.6, 9.7 ± 0.6
acetamido: 34.4 ± 0.6, 6.6 ± 0.6
isopropyl: 74.2 ± 0.3, 13.2 ± 0.3